Isomers by computed energy, kJ/mol (gas phase, electronic energies; best shapes found; machine-learned potential)

C#CC(C)(OC)N(C)C=S  0
C/N=C/SC=C=C(C)OC  1 ± 3
C/N=C\SC=C=C(C)OC  4 ± 3

CC1=CN(C=C=C=S)CC1F  0
C#CC(=S)[C@]1(C)C=NC[C@@H]1F  48 ± 3
F[C@H]1CN=C[C@]12CCC1=C2S1  162 ± 3
C=C=C([S-])[C@]1(C)C=[N+]=C[C@@H]1F  202 ± 9
C#C[C@H]([S-])[C@]1(C)C=[N+]=C[C@@H]1F  255 ± 9

CC1(C)[C@H](/C=N/O)[C@@]1(C)PCl  0
C=C(PCl)C(C)(C)C/C=[NH+]\[O-]  29 ± 3
C/C(=P/Cl)C(C)(C)/C=C/NO  32 ± 3
C=C(PCl)C(C)(C)/C=C/NO  43 ± 3

CC1OC=CC=C1CCO  0
CCOC1=CC=COC1C  14 ± 2
CC1OCC=C/C1=C\CO  21 ± 2
C[C@H]1OCC=C[C@@]12CCO2  54 ± 2
CC1OCC=C=C1CCO  192 ± 2

CCB(C)P(C)CC(C)=N  0
CCB(C)P(C)/C=C(\C)N  6 ± 3
CCB1C(C(C)(C)N)P1C  77 ± 3

COC/C=[NH+]/C(C)(C)C  0
C=[NH+]C(OC)C(C)(C)C  49 ± 3
COC1C[NH+]1C(C)(C)C  73 ± 3
C[OH+]C1CN1C(C)(C)C  214 ± 3